BrCOc1ccccc1 with 6 partners: lowest computed barriers found (electronic energies, gas phase; relative to separate molecules; machine-learned potential, ±0.8 kcal/mol)

| partner | products | barrier (kcal/mol) | reaction energy (kcal/mol) |
|---|---|---|---|
| furan | BrCOC1=CC=C[C@@H]2[C@H]1[C@H]1C=C[C@@H]2O1 | 40.8 | 18.2 |
| formonitrile oxide | BrCOC1=C[C@@H]2C=NO[C@@H]2C=C1 | 21.8 | -12.5 |
| methyl vinyl ether | CO[C@@H]1C[C@@H]2C=C[C@H]1C(OCBr)=C2 | 37.2 | 2.6 |
| hydrogen bromide | BrCOC1(Br)C=CC=CC1 | 32.2 | 13.5 |
| hydroxyborane | OB[C@@H]1C=CC=C[C@H]1OCBr | 39.5 | 0.6 |
| borane | BC1C=C(OCBr)C=CC1 | 11.8 | 3.3 |